Easiest reactions found, calculated (electronic energies, gas phase; products apart; ±1.2 kJ/mol)

{
  "reactant": "CC(C)CC(O)O",
  "reactions_kj_mol": [
    {
      "product": "CC(C)CC=O.O",
      "barrier": 201,
      "reaction_energy": 43,
      "type": "loss of water"
    },
    {
      "product": "CC(C)/C=C/O.O",
      "barrier": 299,
      "reaction_energy": 80,
      "type": "loss of water"
    },
    {
      "product": "CC(C)CC(=O)O.[H][H]",
      "barrier": 338,
      "reaction_energy": 31,
      "type": "loss of hydrogen"
    },
    {
      "product": "CC(C)C.O=CO",
      "barrier": 345,
      "reaction_energy": 3,
      "type": "loss of formic acid"
    },
    {
      "product": "CC(C)C(O)CO",
      "barrier": 464,
      "reaction_energy": 32
    }
  ]
}